Isomers by computed energy, kcal/mol (gas phase, electronic energies; best shapes found; ±0.4 kcal/mol)

CC(=O)OC(=[OH+])C1=CCC1 < CC(=[OH+])OC(=O)C1=CCC1 < CC1=[O+]C2CCC2=C(O)O1
0.0, 1.9, 13.9